Computed reactant, transition state and product (electronic energies, gas phase; machine-learned potential, ±3 kJ/mol)

CC(C)=C/N=C/CC(=O)O → C=CNC=C(C)C.O=C=O (loss of carbon dioxide)

21
reactant, positions in Å
C -2.055 -0.949 -0.564
C -1.785 0.463 -0.151
C -2.974 1.370 -0.093
C -0.566 0.930 0.156
N 0.582 0.130 0.119
C 1.700 0.657 0.433
C 2.990 -0.101 0.434
C 3.007 -1.582 0.060
O 4.043 -2.190 0.075
O 1.853 -2.150 -0.277
H -2.736 -1.420 0.147
H -1.150 -1.544 -0.623
H -2.549 -0.966 -1.537
H -3.716 0.980 0.606
H -3.456 1.425 -1.071
H -2.702 2.377 0.216
H -0.435 1.969 0.452
H 1.760 1.710 0.722
H 3.445 -0.027 1.424
H 3.695 0.396 -0.237
H 1.142 -1.469 -0.212

21
transition state, 87 kJ/mol above the reactant
C -2.065 -1.095 0.180
C -1.749 0.353 -0.033
C -2.910 1.241 -0.355
C -0.521 0.874 0.059
N 0.631 0.120 0.328
C 1.823 0.629 0.527
C 2.970 -0.196 0.630
C 3.030 -1.146 -0.852
O 4.129 -1.104 -1.348
O 1.947 -1.699 -1.034
H -2.791 -1.193 0.988
H -1.199 -1.700 0.433
H -2.522 -1.517 -0.715
H -3.646 1.215 0.450
H -3.413 0.893 -1.259
H -2.602 2.272 -0.511
H -0.340 1.933 -0.071
H 1.897 1.711 0.497
H 2.864 -1.045 1.299
H 3.897 0.340 0.772
H 0.662 -0.877 0.092

21
product, -11 kJ/mol relative to the reactant
C -1.906 -1.091 -0.069
C -1.472 0.331 -0.268
C -2.443 1.227 -0.974
C -0.306 0.816 0.182
N 0.648 0.111 0.904
C 1.931 0.572 1.109
C 2.932 -0.133 1.650
C 1.906 -1.181 -1.526
O 2.143 -0.196 -2.087
O 1.669 -2.178 -0.979
H -2.617 -1.179 0.755
H -1.073 -1.766 0.132
H -2.410 -1.460 -0.962
H -3.388 1.291 -0.429
H -2.677 0.843 -1.969
H -2.049 2.237 -1.084
H -0.040 1.850 0.005
H 2.085 1.594 0.787
H 2.797 -1.155 1.975
H 3.899 0.323 1.785
H 0.458 -0.846 1.142

Bond lengths, start to saddle to product (Å; atoms in order): C7–C8 1.53, 1.76, 3.50; O10–H21 0.99, 1.90, 2.78; N5–H21 1.73, 1.03, 1.00


CC(Cl)C1([SiH2]N)CC1 → CC/C(=[SiH]/N)C(C)Cl

20
reactant, positions in Å
C -1.494 0.797 1.364
C -1.309 -0.261 0.299
Cl -2.268 0.211 -1.169
C 0.127 -0.513 -0.081
Si 1.301 0.889 -0.414
N 0.558 2.064 -1.401
C 0.386 -1.828 -0.781
C 0.773 -1.681 0.653
H -1.123 1.758 1.015
H -0.934 0.508 2.255
H -2.545 0.903 1.625
H -1.769 -1.200 0.608
H 2.508 0.227 -0.968
H 1.724 1.555 0.837
H -0.140 1.811 -2.078
H 0.968 2.961 -1.586
H 1.172 -1.868 -1.519
H -0.486 -2.424 -1.009
H 0.174 -2.182 1.401
H 1.825 -1.610 0.893

20
transition state, 272 kJ/mol above the reactant
C -2.207 0.662 0.890
C -1.594 -0.291 -0.115
Cl -2.089 0.266 -1.802
C -0.115 -0.400 -0.070
Si 1.132 0.912 -0.068
N 0.664 2.321 -0.896
C 0.522 -1.743 -0.207
C 1.920 -1.679 0.279
H -1.771 1.654 0.785
H -1.995 0.293 1.894
H -3.285 0.732 0.759
H -2.058 -1.274 -0.043
H 2.214 -0.090 -0.567
H 1.735 1.398 1.189
H 0.127 2.294 -1.745
H 1.009 3.237 -0.673
H 0.433 -2.168 -1.211
H -0.011 -2.432 0.468
H 2.083 -1.413 1.314
H 2.734 -2.163 -0.238

20
product, 63 kJ/mol relative to the reactant
C -2.369 -0.017 0.604
C -1.451 -0.211 -0.589
Cl -1.951 0.985 -1.865
C 0.013 -0.131 -0.256
Si 0.961 1.293 -0.323
N 0.479 2.836 -0.797
C 0.554 -1.466 0.214
C 2.018 -1.496 0.624
H -2.250 0.988 1.006
H -2.102 -0.732 1.382
H -3.412 -0.171 0.328
H -1.657 -1.172 -1.060
H 2.665 -1.201 -0.203
H 2.370 1.332 0.073
H -0.413 3.021 -1.220
H 1.125 3.603 -0.838
H 0.398 -2.199 -0.586
H -0.046 -1.821 1.060
H 2.211 -0.824 1.459
H 2.305 -2.501 0.931

Bond lengths, start to saddle to product (Å; atoms in order): C4–C8 1.52, 2.43, 2.58; Si5–H13 1.49, 1.56, 3.02; C8–H13 3.05, 1.82, 1.09


C[C@@H]1S[C@]2(P)O[C@H]12 → C[C@@H]1SC(=P)[C@@H]1O

14
reactant, positions in Å
C 0.146 -1.479 1.633
C 0.607 -0.820 0.356
S 1.455 0.822 0.539
C 0.018 1.199 -0.513
P 0.016 2.579 -1.721
O -1.169 0.838 0.197
C -0.468 -0.185 -0.514
H -0.408 -2.392 1.405
H 0.994 -1.747 2.260
H -0.499 -0.804 2.190
H 1.245 -1.473 -0.238
H -1.357 2.871 -1.586
H -0.174 1.778 -2.868
H -1.027 -0.693 -1.288

14
transition state, 158 kJ/mol above the reactant
C -0.016 -1.081 1.708
C 0.556 -0.878 0.330
S 1.722 0.570 0.223
C 0.577 1.031 -0.883
P 0.003 2.612 -1.517
O -1.481 0.435 -0.188
C -0.393 -0.151 -0.708
H -0.725 -1.906 1.673
H 0.761 -1.325 2.431
H -0.557 -0.191 2.019
H 1.056 -1.762 -0.061
H -1.184 1.882 -0.818
H -0.396 2.018 -2.744
H -0.544 -0.757 -1.616

14
product, -96 kJ/mol relative to the reactant
C -0.047 -0.665 1.638
C 0.628 -0.825 0.294
S 1.952 0.423 0.001
C 0.611 1.077 -0.927
P 0.303 2.628 -1.499
O -1.556 -0.163 -0.806
C -0.165 -0.226 -0.901
H -0.927 -1.307 1.691
H 0.632 -0.938 2.442
H -0.357 0.369 1.799
H 0.973 -1.845 0.138
H -1.782 0.501 -0.148
H -0.945 2.263 -2.070
H 0.056 -0.797 -1.802

Bond lengths, start to saddle to product (Å; atoms in order): C4–O6 1.43, 2.25, 2.50; P5–H12 1.41, 1.56, 3.27; O6–H12 2.71, 1.61, 0.96